Isomers by computed energy, kJ/mol (gas phase, no zero-point energy; best shapes found; ±2 kJ/mol)

C[C@@]12C[C@@H](C=N1)CO2  0
C=C1CC(C=N)CO1  33
C=C1CNC=CCO1  78
C=C=CC(C=N)CO  133
C#CCC(C=N)CO  135